Isomers by computed energy, eV (electronic energies, gas phase; best shapes found; ±0.02 eV)

CCC/C=C1\CCCC1=O  0.00
O=C1CCCC1C1CCC1  0.35
O[C@@]12CCC[C@@H]1[C@H]1C[C@@H]2C1  0.48
OC1=C(C2CCC2)CCC1  0.78
OC1=CCCC1C1CCC1  0.85
C=CC(C(C)=O)C1CCC1  1.14
CCCC(=C=O)C1CCC1  1.30
O=CCC/C=C/C1CCC1  1.31
O=C=CCCCC1CCC1  1.36

C=CN/C=C(\C)N=C  0.00
C=CN/C=C(/C)N=C  0.03
C=CNC1CN=C1C  0.12
C=CNC1CNC1=C  0.35

N#C[C@@H]1CC[C@H](Br)C1=O  0.00
N#CC1=C(O)C(Br)CC1  0.02
N#CC1CCC(Br)=C1O  0.26
C=CC(Br)C(=O)C=C=N  1.54
O=C1[C@@H](Br)CC[C@]12C=N2  1.64

C=C=NC(=O)CC  0.00
C#C/N=C(/O)CC  0.57
C=C=N/C(O)=C/C  0.65